Easiest reactions found, calculated (electronic energies, gas phase; relative to separate molecules; machine-learned potential)

reaction, barrier, reaction energy (kcal/mol)
C#[N+][O-].C=C/C=C/C1CC1 -> C1=NOC(/C=C/C2CC2)C1 | 13.2 ± 0.7 | -41.0 ± 0.7
C#[N+][O-].C=C/C=C/C1CC1 -> C=C/C(=C/C1CC1)ON=C | 48.9 ± 0.7 | -22.8 ± 0.7
C=C/C=C/CC.P -> C/C=C\C(P)CC | 34.1 ± 2.1 | -21.3 ± 0.5
C=C/C=C/CC.P -> CCC/C=C\CP | 36.8 ± 0.5 | -20.8 ± 0.5
C=C/C=C/CC.P -> C=CCC(P)CC | 48.8 ± 0.5 | -18.6 ± 0.5
C=C/C=C/CC.P -> CC/C=C/CCP | 51.2 ± 0.5 | -20.8 ± 0.5